Calculated reactions (electronic energies, gas phase; from a machine-learned potential, ±0.8 kcal/mol)

CC=C=NC(=S)CC(C)C#N

| product | barrier (kcal/mol) |
|---|---|
| C/C=C\N=C=S.C=C(C)C#N | 44 |
| C=CC1=N[C@]1(S)C[C@H](C)C#N | 48 |
| C/C=C1\N=C2CC(C)C(=N1)S2 | 57 |
| C/C=C1/N=C2CC(C)C(=N1)S2 | 58 |
| CC=C=N/C(S)=C\C(C)C#N | 60 |